Lowest calculated barriers found (gas phase, no zero-point energy; products apart; closed-shell steps only)

# CCC1=CC(C)=NCC1
1. CCC1C=C(C)N=CC1; barrier 195 ± 3 kJ/mol, ΔE 17 ± 3 kJ/mol  ([1,5] hydrogen shift)
2. CCC1=CCNC(C)=C1; barrier 214 ± 3 kJ/mol, ΔE 15 ± 3 kJ/mol  ([1,5] hydrogen shift)
3. CC1=CC2(CCN1)CC2; barrier 311 ± 3 kJ/mol, ΔE 54 ± 3 kJ/mol

# C=CC1CNC1=O
1. C=C/C=C(\[O-])[NH+]=C; barrier 188 ± 9 kJ/mol, ΔE 117 ± 2 kJ/mol  (ring opening)
2. C=CC=C.N=C=O; barrier 215 ± 2 kJ/mol, ΔE 24 ± 2 kJ/mol  (retro-[2+2] cycloaddition)
3. O=C1C=CCCN1; barrier 241 ± 2 kJ/mol, ΔE -100 ± 2 kJ/mol  ([1,3] shift of a group)
4. C=CC1CN=C1O; barrier 266 ± 2 kJ/mol, ΔE 66 ± 2 kJ/mol  ([1,3] hydrogen shift)
5. C=CC1=C(O)NC1; barrier 363 ± 2 kJ/mol, ΔE 108 ± 2 kJ/mol  ([1,3] hydrogen shift)
6. C=CCCN=C=O; barrier 403 ± 2 kJ/mol, ΔE -36 ± 2 kJ/mol

# C[CH+]CCCF
1. [CH2+]CC(F)CC; barrier 130 ± 2 kJ/mol, ΔE 94 ± 2 kJ/mol

# CNC(=S)C(C)(N)Cl
1. CNC(=S)C(C)=N.Cl; barrier 128 ± 2 kJ/mol, ΔE 41 ± 2 kJ/mol  (loss of hydrogen chloride)
2. CSC(=N)C(C)(N)Cl; barrier 297 ± 2 kJ/mol, ΔE 21 ± 2 kJ/mol  ([1,3] shift of a group)
3. C/N=C(\S)C(C)(N)Cl; barrier 322 ± 2 kJ/mol, ΔE 53 ± 2 kJ/mol

# NO[SiH2]C1CCCCOO1
1. NO[SiH2]OCCCCC=O; barrier 102 ± 3 kJ/mol, ΔE -369 ± 3 kJ/mol
2. NO[SiH2]O/C=C\CCCO; barrier 124 ± 3 kJ/mol, ΔE -317 ± 3 kJ/mol
3. N[Si@@H](O)[C@H]1CCCCOO1; barrier 197 ± 3 kJ/mol, ΔE -318 ± 3 kJ/mol
4. N[SiH2]OC1CCCCOO1; barrier 214 ± 9 kJ/mol, ΔE -280 ± 3 kJ/mol

# BO/N=C(/CF)ON
1. NOBO/N=C/CF; barrier 204 ± 3 kJ/mol, ΔE -163 ± 2 kJ/mol
2. BNOC(CF)N=O; barrier 339 ± 9 kJ/mol, ΔE 78 ± 2 kJ/mol
3. BO/C(=N/CF)ON; barrier 353 ± 3 kJ/mol, ΔE -134 ± 2 kJ/mol

# C=C1CC2=COC1SC2
1. C=C(C=O)CC(=C)C=S; barrier 41 ± 3 kJ/mol, ΔE -153 ± 3 kJ/mol
2. C1S[C@@H]2O[C@H]3C[C@]24C[C@]134; barrier 190 ± 9 kJ/mol, ΔE 26 ± 3 kJ/mol

# CCOC(CC)(N=N)OC
1. CC/C(=N/N)OC.CC=O; barrier 168 ± 3 kJ/mol, ΔE -3 ± 3 kJ/mol  (loss of acetaldehyde)
2. C=O.CCO/C(CC)=N\N; barrier 172 ± 3 kJ/mol, ΔE 18 ± 3 kJ/mol  (loss of formaldehyde)
3. CC[C]OCC.CO.N#N; barrier 200 ± 4 kJ/mol, ΔE 42 ± 3 kJ/mol
4. C=C.CCC(O)(N=N)OC; barrier 283 ± 3 kJ/mol, ΔE 63 ± 3 kJ/mol  (loss of ethylene)